Lowest calculated barriers found (gas phase, no zero-point energy; products in contact)

Start: CCCC(O)=[OH+]
- CCCC#[O+].O: barrier 50.3 ± 0.2 kcal/mol   ΔE = 11.0 ± 0.2 kcal/mol  (loss of water)
- CCC(=[OH+])OC: barrier 63.9 ± 0.3 kcal/mol   ΔE = 4.5 ± 0.2 kcal/mol
- C=C.C=C(O)[OH2+]: barrier 67.1 ± 0.2 kcal/mol   ΔE = 59.8 ± 0.2 kcal/mol  (loss of ethylene)
- CC/C(O)=[O+]\C: barrier 68.3 ± 0.3 kcal/mol   ΔE = 5.3 ± 0.2 kcal/mol
- O.[OH+]=C1CCC1: barrier 80.3 ± 0.2 kcal/mol   ΔE = 25.5 ± 0.2 kcal/mol  (loss of water)
- C[C@@H]1C[C@]1(O)[OH2+]: barrier 86.0 ± 0.3 kcal/mol   ΔE = 45.5 ± 0.2 kcal/mol


Start: COCC(C)=[OH+]
- C[OH+]CC(C)=O: barrier 4.9 ± 0.2 kcal/mol   ΔE = 4.2 ± 0.2 kcal/mol  ([1,4] hydrogen shift)
- C/[O+]=C/C(C)O: barrier 24.1 ± 0.2 kcal/mol   ΔE = 12.6 ± 0.3 kcal/mol  ([1,2] hydrogen shift)
- C=[O+]CC(=C)O.[H][H]: barrier 68.9 ± 0.2 kcal/mol   ΔE = 51.8 ± 0.2 kcal/mol  (loss of hydrogen)
- C=C(O)C[OH+]C: barrier 73.1 ± 0.2 kcal/mol   ΔE = 16.6 ± 0.2 kcal/mol


Start: C#CCCC=[OH+]
- [OH+]=CC=C1CC1: barrier 29.6 ± 0.2 kcal/mol   ΔE = -6.8 ± 0.2 kcal/mol
- C=C1CC1C=[OH+]: barrier 44.7 ± 0.3 kcal/mol   ΔE = -2.0 ± 0.3 kcal/mol
- C1=C2CCC2[OH+]1: barrier 53.9 ± 0.3 kcal/mol   ΔE = 42.8 ± 0.3 kcal/mol


Start: [OH+]=CCc1ccccc1
- O/C=C\C1C=C[CH+]C=C1: barrier 35.1 ± 0.6 kcal/mol   ΔE = 21.7 ± 0.4 kcal/mol  ([1,2] hydrogen shift)
- O=CC[C+]1C=CCC=C1: barrier 40.8 ± 0.4 kcal/mol   ΔE = 12.6 ± 0.4 kcal/mol  (hydrogen shift)
- C=C1C=CC(C=[OH+])C=C1: barrier 78.9 ± 0.8 kcal/mol   ΔE = 29.2 ± 0.5 kcal/mol  ([1,5] shift of a group)


Start: C#CCC(=[OH+])C1CCC1
- C#CC/C(O)=C/C[CH+]C: barrier 46.9 ± 0.4 kcal/mol   ΔE = 23.5 ± 0.4 kcal/mol
- C#CC.[O+]#CC1CCC1: barrier 77.7 ± 0.4 kcal/mol   ΔE = 11.4 ± 0.4 kcal/mol


Start: [OH+]=CCC(F)(F)F
- OC(F)C[C+](F)F: barrier 22.6 ± 0.5 kcal/mol   ΔE = 17.7 ± 0.5 kcal/mol  ([1,3] shift of a group)
- CC(=[OH+])C(F)(F)F: barrier 52.7 ± 0.5 kcal/mol   ΔE = 0.5 ± 0.5 kcal/mol
- C#[O+].CC(F)(F)F: barrier 71.3 ± 0.5 kcal/mol   ΔE = 8.6 ± 0.5 kcal/mol


Start: [OH+]=CCF
- CC#[O+].F: barrier 50.7 ± 0.3 kcal/mol   ΔE = -22.8 ± 0.3 kcal/mol  (loss of hydrogen fluoride)
- C1=[O+]C1.F: barrier 52.9 ± 0.3 kcal/mol   ΔE = 32.4 ± 0.3 kcal/mol  (loss of hydrogen fluoride)
- [OH2+]/C=C\F: barrier 64.3 ± 0.3 kcal/mol   ΔE = 18.1 ± 0.3 kcal/mol
- C=C=[OH+].F: barrier 79.9 ± 0.3 kcal/mol   ΔE = 23.4 ± 0.3 kcal/mol  (loss of hydrogen fluoride)
- [H][H].[O+]#CCF: barrier 92.6 ± 0.3 kcal/mol   ΔE = 34.9 ± 0.3 kcal/mol  (loss of hydrogen)
- C#[O+].CF: barrier 94.6 ± 0.3 kcal/mol   ΔE = 12.2 ± 0.3 kcal/mol  (loss of fluoromethane)


Start: [OH+]=CCc1ccco1
- OC/C=C1\C=CC=[O+]1: barrier 23.3 ± 0.3 kcal/mol   ΔE = -4.0 ± 0.3 kcal/mol  ([1,2] hydrogen shift)
- O=CCC1=[O+]CC=C1: barrier 31.6 ± 0.3 kcal/mol   ΔE = -7.6 ± 0.3 kcal/mol  (hydrogen shift)